Addition, calculated (gas phase, electronic energies; relative to separate molecules; closed-shell steps only; from a machine-learned potential, ±0.8 kcal/mol)

barrier in kcal/mol
- C/N=N/S.CC1C=C1OO → C=NN(S)[C@@]1(OO)C[C@@H]1C: 22.6
- CC1=C(P)C1=O.OC1(O)OC1F → CC1=C(P)[C@@]1(O)O[C@]1(O)O[C@@H]1F: 25.2
- N#C/N=C(\Cl)Br.O=CC=C=CCl → N=C=NC(Cl)(Br)C(Cl)=C=CC=O: 53.1
- C=C1CC1C#N.CC(O)(O)SS → CC(O)(O)SS[C@@]1(C)C[C@@H]1C#N: 36.2
- CC1(S)NN1.OC1=NN=CC1 → C[C@@]1(S)NN1[C@]1(O)CC=NN1: 43.3